Calculated reactions, lowest barriers found (gas phase, no zero-point energy; reactants and products apart; closed-shell steps only)

Reactant: C=C(C)C(C)/C(O)=C\C
Product: CC=C(C)C.CC=C=O
Reaction energy: 17.1 ± 0.4 kcal/mol
Barrier: 42.9 ± 0.4 kcal/mol

Reactant: C=C(C)C(C)/C(O)=C\C
Product: CC1=C(C)[C@@H](O)[C@H](C)C1
Reaction energy: -17.4 ± 0.4 kcal/mol
Barrier: 73.9 ± 0.4 kcal/mol

Reactant: C=C(C)C(C)/C(O)=C\C
Product: C=C(C)C(C)C#CC.O
Reaction energy: 26.3 ± 0.4 kcal/mol
Barrier: 81.7 ± 0.4 kcal/mol

* * *

Reactant: C#CCC(=O)C=C.CCO
Product: C#CCC(=O)CCOCC
Reaction energy: -16.4 ± 0.4 kcal/mol
Barrier: 41.8 ± 0.4 kcal/mol

Reactant: C#CCC(=O)C=C.CCO
Product: C=CC(=O)CC(=C)OCC
Reaction energy: -35.6 ± 0.4 kcal/mol
Barrier: 50.8 ± 0.4 kcal/mol

Reactant: C#CCC(=O)C=C.CCO
Product: C=CC(=O)C/C=C/OCC
Reaction energy: -33.1 ± 0.4 kcal/mol
Barrier: 52.1 ± 0.4 kcal/mol

Reactant: C#CCC(=O)C=C.CCO
Product: C#CC/C(O)=C/CCCO
Reaction energy: -13.4 ± 0.4 kcal/mol
Barrier: 52.4 ± 0.4 kcal/mol

Reactant: C#CCC(=O)C=C.CCO
Product: C#CCC(=O)C(C)OCC
Reaction energy: -17.9 ± 0.4 kcal/mol
Barrier: 53.3 ± 0.4 kcal/mol

* * *

Reactant: CP(C)CC(O)(C#N)c1ccncc1
Product: CP(C)/C=C(/C#N)c1ccncc1.O
Reaction energy: 9.3 ± 1.0 kcal/mol
Barrier: 73.0 ± 1.0 kcal/mol

Reactant: CP(C)CC(O)(C#N)c1ccncc1
Product: CP(C)CC(=O)c1ccncc1.[C-]#[NH+]
Reaction energy: 28.1 ± 1.0 kcal/mol
Barrier: 84.8 ± 1.0 kcal/mol